Easiest reactions found, calculated (gas phase, electronic energies; reactants and products apart)

Reactant: CC(Br)(C=N)PO
Product: Br.C/C(C=N)=P\O
Barrier: 50.9 ± 2.1 kcal/mol
Reaction energy: 11.0 ± 0.6 kcal/mol

Reactant: CC(Br)(C=N)PO
Product: Br.C/C(C=N)=P/O
Barrier: 51.1 ± 0.5 kcal/mol
Reaction energy: 5.3 ± 0.5 kcal/mol

Reactant: CC(Br)(C=N)PO
Product: C[C@@]1(Br)[C@H](N)P1O
Barrier: 51.3 ± 0.5 kcal/mol
Reaction energy: 0.7 ± 0.5 kcal/mol

Reactant: CC(Br)(C=N)PO
Product: CC1(Br)CNP1O
Barrier: 57.6 ± 0.5 kcal/mol
Reaction energy: -12.4 ± 0.5 kcal/mol

Reactant: CC(Br)(C=N)PO
Product: N=CC(CBr)PO
Barrier: 72.1 ± 0.5 kcal/mol
Reaction energy: 2.5 ± 0.5 kcal/mol

Reactant: CC(Br)(C=N)PO
Product: CC(Br)/C=[NH+]/P[O-]
Barrier: 77.7 ± 0.5 kcal/mol
Reaction energy: 7.8 ± 0.5 kcal/mol

Reactant: CC(Br)(C=N)PO
Product: C#N.CC(Br)PO
Barrier: 98.7 ± 0.5 kcal/mol
Reaction energy: 10.4 ± 0.5 kcal/mol

---

Reactant: CP(C)CON.N=COC=O
Product: CP(C)CONC(N)OC=O
Barrier: 36.0 ± 0.8 kcal/mol
Reaction energy: -24.5 ± 0.8 kcal/mol

Reactant: CP(C)CON.N=COC=O
Product: CP(CON)CC(O)OC=N
Barrier: 79.2 ± 0.8 kcal/mol
Reaction energy: -13.2 ± 0.8 kcal/mol

---

Reactant: CCSC(C)(OC)OCCl
Product: C=C(OC)OCCl.CCS
Barrier: 51.2 ± 0.7 kcal/mol
Reaction energy: 25.2 ± 0.7 kcal/mol

Reactant: CCSC(C)(OC)OCCl
Product: C=C(OCCl)SCC.CO
Barrier: 68.0 ± 0.7 kcal/mol
Reaction energy: 22.8 ± 0.7 kcal/mol

Reactant: CCSC(C)(OC)OCCl
Product: CC(=S)OCCl.CCOC
Barrier: 70.9 ± 0.7 kcal/mol
Reaction energy: 12.9 ± 0.7 kcal/mol

Reactant: CCSC(C)(OC)OCCl
Product: CCSCCl.COC(C)=O
Barrier: 74.3 ± 0.7 kcal/mol
Reaction energy: -13.7 ± 0.7 kcal/mol

Reactant: CCSC(C)(OC)OCCl
Product: C=C.COC(C)(S)OCCl
Barrier: 76.7 ± 0.7 kcal/mol
Reaction energy: 27.0 ± 0.7 kcal/mol